Easiest reactions found, calculated (gas phase, no zero-point energy; products apart, ions in contact; closed-shell steps only)

**NCC(N)CBr**
1. NCCC=[NH2+].[Br-]; Ea = 228 ± 2 kJ/mol, energy change 28 ± 2 kJ/mol  (loss of bromide)
2. Br.C=C(N)CN; Ea = 237 ± 2 kJ/mol, energy change 63 ± 2 kJ/mol  (loss of hydrogen bromide)
3. C=CN.C=[NH2+].[Br-]; Ea = 238 ± 2 kJ/mol, energy change 92 ± 2 kJ/mol
4. C=C(N)C[NH3+].[Br-]; Ea = 271 ± 2 kJ/mol, energy change 2 ± 2 kJ/mol  (loss of bromide)
5. NCC([NH3+])[CH-]Br; Ea = 281 ± 2 kJ/mol, energy change 239 ± 2 kJ/mol  ([1,3] hydrogen shift)
6. N=C(CN)CBr.[H][H]; Ea = 437 ± 2 kJ/mol, energy change 124 ± 2 kJ/mol  (loss of hydrogen)
7. CBr.N=CCN; Ea = 439 ± 2 kJ/mol, energy change 88 ± 2 kJ/mol  (loss of bromomethane)
8. C=N.NCCBr; Ea = 450 ± 2 kJ/mol, energy change 104 ± 2 kJ/mol

**C#CNC(S)C(O)=C(C)C**
1. C=C=N.CC(C)=C(O)C=S; Ea = 111 ± 3 kJ/mol, energy change -26 ± 3 kJ/mol
2. C=C1NC(S)C(=C(C)C)O1; Ea = 158 ± 3 kJ/mol, energy change -148 ± 3 kJ/mol
3. C#CN[C@@H]1S[C@@]1(O)C(C)C; Ea = 176 ± 3 kJ/mol, energy change -14 ± 3 kJ/mol
4. CC1(C)C=[C-][NH2+]C(S)C1=O; Ea = 223 ± 3 kJ/mol, energy change 55 ± 3 kJ/mol
5. C#CNC(S)C(=O)C(C)C; Ea = 278 ± 3 kJ/mol, energy change -37 ± 3 kJ/mol  ([1,3] hydrogen shift)

**CC(C#CC=O)NBr**
1. Br.CC(=N)C#CC=O; Ea = 220 ± 3 kJ/mol, energy change -40 ± 3 kJ/mol  (loss of hydrogen bromide)
2. Br.C/C=N/C#CC=O; Ea = 246 ± 9 kJ/mol, energy change -14 ± 3 kJ/mol  (loss of hydrogen bromide)
3. CC=C=C=C=O.NBr; Ea = 269 ± 2 kJ/mol, energy change 83 ± 2 kJ/mol
4. CC(N)C#CC#[O+].[Br-]; Ea = 270 ± 2 kJ/mol, energy change 107 ± 9 kJ/mol  (loss of bromide)
5. OC=C=C1CC1NBr; Ea = 318 ± 2 kJ/mol, energy change 104 ± 2 kJ/mol
6. C#CC(C)NBr.[C-]#[O+]; Ea = 342 ± 2 kJ/mol, energy change -2 ± 2 kJ/mol  (loss of carbon monoxide)

**CCCC(Cl)=C(C)C**
1. C=C.C=C(Cl)C(C)C; Ea = 255 ± 2 kJ/mol, energy change 118 ± 2 kJ/mol  (loss of ethylene)
2. CCC=C=C(C)C.Cl; Ea = 270 ± 2 kJ/mol, energy change 125 ± 2 kJ/mol  (loss of hydrogen chloride)
3. CC1(C)CCCC1Cl; Ea = 461 ± 2 kJ/mol, energy change -61 ± 2 kJ/mol